Calculated start, saddle point and product (gas phase, no zero-point energy; from a machine-learned potential, ±0.8 kcal/mol)

[O-]CCC(Cl)c1ccccc1 → OCC[C-](Cl)c1ccccc1 ([1,4] hydrogen shift)

Reactant (Å):
O 0.134 2.408 -2.325
C 0.314 1.223 -2.939
C 0.081 0.046 -1.950
C 0.913 0.304 -0.702
Cl 2.580 -0.372 -0.908
C 0.282 -0.164 0.578
C -0.792 0.600 1.053
C -1.459 0.240 2.215
C -1.070 -0.892 2.928
C -0.008 -1.656 2.460
C 0.665 -1.294 1.294
H -0.380 1.025 -3.792
H 1.337 1.076 -3.369
H 0.288 -0.946 -2.365
H -0.971 0.091 -1.654
H 1.032 1.393 -0.689
H -1.084 1.479 0.490
H -2.281 0.848 2.571
H -1.586 -1.172 3.837
H 0.307 -2.536 3.006
H 1.500 -1.883 0.944

Transition state (Å), 7.7 kcal/mol above it:
O 0.797 2.329 -1.856
C 0.458 1.374 -2.796
C 0.043 0.085 -2.015
C 0.865 0.131 -0.742
Cl 2.454 -0.690 -1.036
C 0.228 -0.285 0.510
C -1.016 0.294 0.852
C -1.660 -0.014 2.038
C -1.094 -0.907 2.950
C 0.138 -1.472 2.639
C 0.788 -1.168 1.447
H -0.380 1.692 -3.434
H 1.299 1.124 -3.467
H 0.180 -0.833 -2.591
H -1.012 0.164 -1.744
H 1.025 1.446 -0.950
H -1.454 1.019 0.179
H -2.609 0.457 2.262
H -1.596 -1.145 3.878
H 0.601 -2.164 3.331
H 1.743 -1.622 1.229

Product (Å), at -1.7 kcal/mol:
O 0.849 2.545 -1.833
C 0.645 1.473 -2.737
C 0.011 0.291 -2.007
C 0.764 -0.045 -0.758
Cl 2.290 -0.891 -1.165
C 0.152 -0.422 0.458
C -1.162 0.028 0.807
C -1.743 -0.266 2.026
C -1.083 -1.033 2.992
C 0.192 -1.500 2.671
C 0.792 -1.218 1.455
H -0.002 1.833 -3.540
H 1.598 1.159 -3.176
H -0.054 -0.565 -2.698
H -1.010 0.567 -1.737
H 1.046 2.072 -1.002
H -1.712 0.652 0.117
H -2.738 0.114 2.229
H -1.544 -1.257 3.944
H 0.734 -2.109 3.386
H 1.779 -1.608 1.251

Bond lengths, start to saddle to product (Å; atoms in order): C4–H16 1.10, 1.34, 2.15; O1–H16 2.12, 1.29, 0.98